Calculated relative energies of isomers, kcal/mol (gas phase, electronic energies; best shapes found)

| isomer | energy |
|---|---|
| C=CN=C=C(C)C(=O)O | 0.0 |
| C/C(C(=O)O)=C1\CC=N1 | 2.9 ± 0.6 |
| C=CO/C(O)=C(/C)C#N | 7.7 ± 0.6 |
| C=C(C(=O)O)C1=NC1C | 12.4 ± 0.6 |
| C=C1N=C1C(C)=C(O)O | 29.8 ± 0.6 |
| CC1=C(O)OCC2N=C12 | 35.2 ± 0.6 |
| C=C/N=C1\CC1=C(O)O | 44.5 ± 0.6 |

---

| isomer | energy |
|---|---|
| C[C@@]1(S)C=CO[C@@H]1CO | 0.0 |
| C[C@]1(S)C=CO[C@@H]1CO | 0.9 ± 0.6 |
| CC1(S)[C@H]2CO[C@@H]1CO2 | 1.0 ± 0.6 |
| CC(=S)C1COCCO1 | 7.1 ± 0.6 |

---

| isomer | energy |
|---|---|
| CC1=N[C@H](N)[C@H](C)S1 | 0.0 |
| CC1=NC(N)CCS1 | 3.2 ± 0.6 |
| C=C1NC(N)CCS1 | 14.3 ± 0.6 |
| CC(=N)SCCC=N | 18.5 ± 0.6 |
| CCS/C(C)=N\C=N | 21.2 ± 0.6 |
| C=CSC(C)/N=C/N | 23.0 ± 0.6 |

---

| isomer | energy |
|---|---|
| N=[N+]([O-])Cl | 0.0 |
| [O-]/[NH+]=N/Cl | 3.9 ± 0.3 |
| ClN1NO1 | 45.2 ± 0.3 |

---

| isomer | energy |
|---|---|
| CBN(CS)C(C)P | 0.0 |
| C=[N+]([BH-](C)S)C(C)P | 7.0 ± 0.6 |
| CBN(CS)[PH2]=CC | 25.9 ± 0.6 |
| CB[NH+](C[S-])C(C)P | 43.8 ± 0.6 |

---

| isomer | energy |
|---|---|
| O=C1C2CCP1C2 | 0.0 |
| O=CP1CC=CC1 | 1.1 ± 0.5 |
| C1=CCP2OC2C1 | 4.1 ± 0.5 |
| C=CC1CP=CO1 | 16.9 ± 0.5 |
| O[C@H]1[C@H]2C=CP1C2 | 17.4 ± 0.5 |
| C=CC1CP1C=O | 22.4 ± 0.5 |
| C=C/C=C\PC=O | 24.2 ± 0.5 |
| C=CC/C=P\C=O | 30.7 ± 0.5 |

---

| isomer | energy |
|---|---|
| C=NC(C)CSC=N | 0.0 |
| CC1CSC=NN1C | 1.1 ± 0.6 |
| C/C=C\S/C=N\NC | 18.5 ± 0.6 |
| C=CCSC/N=N/C | 23.1 ± 0.6 |
| [C-]#[N+]N(C)C(C)CS | 34.0 ± 0.6 |

---

| isomer | energy |
|---|---|
| C=C(C)C(=O)C(C)=C=N | 0.0 |
| C=C(C)C(=O)C1=C(N)C1 | 24.6 ± 0.6 |
| C=C(C)/C(O)=C1\CC1=N | 31.1 ± 0.6 |
| CC1(C)C(=O)C12CC2=N | 44.8 ± 0.6 |
| CC(C)=C([O-])C1=CC1=[NH2+] | 52.1 ± 0.6 |

---

| isomer | energy |
|---|---|
| C=C(/C=C/CCC)C(C)(O)F | 0.0 |
| C=C(/C=C\CCC)C(C)(O)F | 4.8 ± 0.8 |
| C=C1[C@H](CCCC)O[C@]1(C)F | 11.7 ± 0.8 |
| C=C(F)C(=C)C(O)CCCC | 12.6 ± 0.8 |
| CCCCC1OC(C)=C1CF | 21.2 ± 0.8 |